Lowest calculated barriers found (gas phase, no zero-point energy; reactants and products apart; closed-shell steps only; from a machine-learned potential)

reaction, barrier, reaction energy (kcal/mol)
CC[Si](C)(N)Br>>Br.C[Si]1(N)CC1,70.7 ± 0.4,71.6 ± 0.4
CC[Si](C)(N)Br>>C=C.C[SiH](N)Br,79.4 ± 0.5,35.5 ± 0.4
CC[Si](C)(N)Br>>CC.C[Si](=N)Br,82.1 ± 0.4,51.9 ± 0.4
CC[Si](C)(N)Br>>C.CC[Si](=N)Br,82.8 ± 0.4,52.2 ± 0.4
CC[Si](C)(N)Br>>CC[SiH](N)CBr,93.6 ± 0.4,43.5 ± 0.4
N[C@H]1C[C@H]1Cl.OC/N=N/C=S>>N[C@@]1(N(CO)/N=C\S)C[C@H]1Cl,30.5 ± 0.8,-26.9 ± 0.8
O=CC1CCCOC1>>C=C(C=O)CCCO,66.7 ± 0.3,7.8 ± 0.3
O=CC1CCCOC1>>C=CCOC/C=C\O,67.8 ± 0.3,27.6 ± 0.3
O=CC1CCCOC1>>O/C=C1/CCCOC1,73.7 ± 0.4,8.8 ± 0.3
O=CC1CCCOC1>>O/C=C1\CCCOC1,78.0 ± 0.4,7.9 ± 0.3
O=CC1CCCOC1>>C=CCC(C=O)CO,82.2 ± 0.3,11.5 ± 0.3
O=CC1CCCOC1>>CCCC(C=O)C=O,91.6 ± 2.0,2.5 ± 0.3
O=CC1CCCOC1>>O=CCC1CCCO1,104.7 ± 0.4,1.6 ± 0.3
CC(C)=C=C1OCNOCO1>>C=NOCOC(O)=C=C(C)C,44.0 ± 0.8,-0.3 ± 0.8
CC(C)=C=C1OCNOCO1>>C=C(C)C#COCONCO,70.3 ± 0.8,16.8 ± 0.8
CCCN(C)CCC>>CCCN(C)C(C)C,114.5 ± 0.6,-0.6 ± 0.6
CC(=O)CCCOC(C)=O>>CC1=CCCOC(C)(O)O1,46.2 ± 0.4,21.9 ± 0.4
CC(=O)CCCOC(C)=O>>C=CCC(C)=O.CC(=O)O,54.6 ± 0.4,17.9 ± 0.4
CC(=O)CCCOC(C)=O>>CC(=O)[C@H]1CCO[C@]1(C)O,69.3 ± 0.5,9.2 ± 0.4
CC(=O)CCCOC(C)=O>>C=C(O)CCCOC(C)=O,70.2 ± 0.4,13.2 ± 0.4
CC(=O)CCCOC(C)=O>>C=C(O)OCCCC(C)=O,75.3 ± 0.4,29.4 ± 0.4
CC(=O)CCCOC(C)=O>>CC(=O)OCC/C=C(/C)O,75.4 ± 0.4,9.6 ± 0.4
CC(=O)CCCOC(C)=O>>C=C=O.CC(=O)CCCO,78.9 ± 0.4,41.0 ± 0.4
CC(=O)CCCOC(C)=O>>C=CCOC(C)=O.CC=O,83.6 ± 0.4,33.2 ± 0.4
CC(=O)CCCOC(C)=O>>C.CC(=O)OCCC=C=O,92.0 ± 0.4,28.4 ± 0.4
CC(=O)CCCOC(C)=O>>C=C=O.CCCOC(C)=O,94.7 ± 0.4,29.5 ± 0.4